Isomers by computed energy, kcal/mol (gas phase, electronic energies; best shapes found; machine-learned potential, ±0.6 kcal/mol)

CC(CC#N)C/N=N/N(C)N  0
CC1CN=N/C(=N\N(C)N)C1  21
CC1CC2=NN(C1)N2N(C)N  94

C/C=N/[SiH](CC)NC  0
C=CN[SiH2]N(C)CC  13
C/C=N/[SiH2]N(C)CC  14

CONC(=O)C=C=S  0
CONC(=O)C#CS  17
CO/N=C(/O)C#CS  21

C=C1OCOC1C#N  0
C=C(C=C=N)OC=O  5
N#C[C@]12C[C@H]1OCO2  13
C=C=C(C#N)OCO  22
C=C1OCOC12C=N2  32
C=C1O[C@H]2N[C][C@@H]1O2  38

C/C(=C/O)P(C)OC(=O)NO  0
CC(C=O)P(C)O/C(O)=N/O  3
C/C(=C/O)P(C)O/C(O)=N\O  14
C=C1[C@H](O)O[C@H](NO)OP1C  20

NC(CBr)P1CCSC1  0
C=CP(CS)C(N)CBr  18
[NH3+]C([CH-]Br)P1CCSC1  56

CC(F)CCOC=O  0
C[C@H]1OCOC[C@@H]1F  15
C[C@H](F)[C@H]1COCO1  18
COCC(=O)C(C)F  23
C=C(OCO)C(C)F  24
CO[C@H](C=O)[C@H](C)F  25
CC(F)/C=C/OCO  26
C/C(F)=C/COCO  27

CNC(C)(S)C#N  0
CNC(C)=C=NS  35
[CH2-]/[NH+]=C(C)\C=N\S  40

N#Cc1coc(Br)c1Br  0
N#CC1=CC(=O)C1(Br)Br  17
N#CC1=C(Br)[C@]2(Br)O[C@H]12  60
N#C[C@]12O[C@H]1C(Br)=C2Br  61

C=NC(C)(C)C(C)CC(=C)C  0
C=NC(C)(CC(=C)C)C(C)C  1
C=C(C)CC1(C)N(C)C1(C)C  11